Computed reactant, transition state and product (gas phase, no zero-point energy; machine-learned potential, ±3 kJ/mol)

N#CC1SBC1=O → N#CC1S[BH-]1C#[O+] ([1,2] shift of a group)

Start (Å)
N 1.0 -0.5 2.7
C 0.3 -0.3 1.8
C -0.5 -0.1 0.6
S -0.7 -1.5 -0.5
B 0.1 -0.4 -1.7
C 0.2 0.7 -0.6
O 0.7 1.8 -0.5
H -1.5 0.4 0.8
H 0.4 -0.6 -2.8

Saddle point (Å), 81 kJ/mol above the start
N 1.5 -0.8 2.1
C 0.6 -0.5 1.4
C -0.5 -0.1 0.6
S -1.2 -1.3 -0.6
B 0.2 -0.4 -1.4
C -0.1 1.0 -0.8
O -0.3 2.1 -0.8
H -1.3 0.5 1.1
H 1.2 -0.8 -1.8

Product (Å), -41 kJ/mol from the start
N 1.4 -1.7 2.1
C 0.7 -1.1 1.5
C -0.2 -0.3 0.7
S -1.2 -1.1 -0.6
B 0.2 0.0 -0.8
C -0.4 1.3 -1.3
O -0.9 2.2 -1.7
H -0.8 0.5 1.3
H 1.3 -0.3 -1.3

Bond lengths, start to saddle to product (Å; atoms in order): C3-C6 1.58, 1.86, 2.57; C3-B5 2.37, 2.11, 1.59


C=NN1SNOC1CON → C[N-]N1[S+]=NOC1CON ([1,5] hydrogen shift)

Start (Å)
C 2.4 -0.5 1.8
N 1.4 -0.0 1.2
N 1.5 0.0 -0.2
S 2.3 -1.3 -1.0
N 0.8 -2.2 -1.0
O -0.2 -1.3 -1.1
C 0.2 0.1 -0.9
C -0.9 0.8 -0.1
O -1.9 1.0 -1.0
N -3.0 1.7 -0.3
H 2.3 -0.5 2.9
H 3.3 -0.9 1.4
H 0.7 -2.5 -0.0
H 0.3 0.5 -1.8
H -1.2 0.2 0.8
H -0.5 1.7 0.3
H -3.2 2.5 -0.8
H -3.8 1.1 -0.4

Saddle point (Å), 207 kJ/mol above the start
C 1.9 -1.2 1.6
N 1.3 -0.1 1.1
N 1.6 0.2 -0.2
S 2.3 -1.1 -1.1
N 1.0 -2.1 -0.7
O -0.1 -1.3 -0.6
C 0.2 0.1 -0.8
C -0.8 1.0 -0.1
O -1.8 1.2 -1.1
N -2.9 1.9 -0.5
H 1.7 -1.4 2.6
H 2.9 -1.4 1.3
H 1.4 -2.1 0.8
H 0.3 0.3 -1.9
H -1.2 0.4 0.8
H -0.4 1.9 0.2
H -3.0 2.7 -1.1
H -3.7 1.3 -0.6

Product (Å), 108 kJ/mol from the start
C 2.6 -0.4 1.6
N 1.4 0.1 1.0
N 1.2 -0.4 -0.1
S 1.8 -1.8 -0.9
N 0.8 -1.9 -2.1
O -0.4 -1.3 -1.4
C -0.0 -0.1 -0.9
C -1.1 0.5 -0.1
O -2.1 0.9 -1.0
N -3.1 1.5 -0.2
H 2.8 0.0 2.6
H 3.5 -0.3 1.0
H 2.5 -1.5 1.7
H 0.3 0.6 -1.7
H -1.5 -0.3 0.6
H -0.7 1.3 0.5
H -3.3 2.4 -0.6
H -4.0 1.0 -0.4

Changing bonds at start, saddle and product (Å; atoms numbered as listed): N5-H13 1.02, 1.57, 4.18; C1-H13 3.19, 1.24, 1.10